[R]c1ccccc1 with hydroxyborane (addition): computed barriers for 5 substituents R (gas phase, no zero-point energy; relative to separate molecules; lowest routes found; machine-learned potential, ±0.8 kcal/mol)

R = trifluoromethoxy: BO.FC(F)(F)Oc1ccccc1 → OBC1C=CCC=C1OC(F)(F)F

| R | barrier (kcal/mol) | reaction energy (kcal/mol) |
|---|---|---|
| dimethylamino | 40.8 | -3.3 |
| trifluoromethoxy | 45.7 | -0.3 |
| dimethylphosphino | 46.2 | -0.3 |
| H | 46.4 | 1.6 |
| fluoro | 47.2 | -0.1 |